Loss of acetylene, calculated (electronic energies, gas phase; products apart; closed-shell steps only; from a machine-learned potential, ±0.6 kcal/mol)

(reaction energy; kcal/mol)
C=COC(Br)=C=NC>>C#C.C/N=C\C(=O)Br  2.5
C=CO/C(=C/C)C(=C)C>>C#C.C=C(C)C(=O)CC  17.5
C#CC(S)(OC)C(=C)CBr>>C#C.C=C(CBr)C(=S)OC  3.4
C=C[C@@]1(Cl)CO[C@H](O)N=N1>>C#C.OC1NN=C(Cl)CO1  26.1
C#CC(C)(N)CSCC>>C#C.CCSCC(C)=N  18.3
C=CC/C(=C\F)SC>>C#C.C=C(CF)SC  39.8
C#CC(C)(N)CSCC>>C#C.CCS/C=C(\C)N  20.0